Calculated reactions (gas phase, electronic energies; relative to separate molecules; closed-shell steps only)

O=C1C(SBr)=NOCC12CC2

| product | barrier (kcal/mol) |
|---|---|
| N=C(SBr)C(=O)C1(C=O)CC1 | 49.9 ± 2.1 |
| C=CC1=C(O)C(SBr)=NOC1 | 66.7 ± 2.1 |
| C=C1CC1.O=C=C(N=O)SBr | 75.0 ± 0.8 |

C=C1NC1S.CC(=N)/N=C\O

| product | barrier (kcal/mol) |
|---|---|
| C=C1[C@H](S)N1[C@@H](O)/N=C(/C)N | 18.3 ± 0.8 |
| C/C(N)=N/[C@H](O)/C=C1\N[C@H]1S | 36.4 ± 0.8 |